Calculated barriers (gas phase, electronic energies; machine-learned potential, ±2 kJ/mol)

# CC[BH-](C(C)N)[O+]1CNCCO1
  CC=N.CCBOCNCCO   barrier 69 kJ/mol

# SCC1=CCCN1
  C1CNC2(C1)CS2   barrier 151 kJ/mol
  C=C[C-](CS)[NH+]=C   barrier 225 kJ/mol  (ring opening)